Loss of hydrogen chloride: 4 computed examples (electronic energies, gas phase; relative to the pair in contact; products in contact; closed-shell steps only; machine-learned potential, ±0.6 kcal/mol)

barrier, reaction energy in kcal/mol
COC(=O)C1C=CCC1.[Cl-] | C1=CCC=C1.CO[C-]=O.Cl | 80.2 | +74.1
ClC1C=CCC1.[OH3+] | C1=CCC[CH+]1.Cl.O | 1.1 | -3.4
CS(=O)C1C=CCC1.[Cl-] | C1=CCC=C1.CS[O-].Cl | 54.2 | +47.1
C#CC1C=CCC1.[Cl-] | C1=CCC=C1.Cl.[C-]#C | 74.7 | +66.7